Calculated reactions and barriers (electronic energies, gas phase; reactants and products apart; ±3 kJ/mol)

CSCN=[C:1]=[S:2].[N+](#[CH:3])[O-:4] → CSC/N=[c:1]1/[s:2][cH:3]n[o:4]1 ([3+2] cycloaddition): formed C1–O4, S2–C3; activation energy 73 kJ/mol, ΔE = -142 kJ/mol

C#[N+:2][O-:3].C[S:1]CN=C=S → C#[N:2].C[S:1](CN=C=S)=[O:3] (substitution at oxygen): broken N2–O3; formed S1–O3; activation energy 193 kJ/mol, ΔE = -145 kJ/mol

CO[C:1](CN=C=S)=[O:2].[PH3:3] → CO[C:1](CN=C=S)([OH:2])[PH2:3] (addition): broken P3–H4; formed C1–P3, O2–H4; activation energy 227 kJ/mol, ΔE = +11 kJ/mol

COC(=O)CN=[C:1]=[S:2].[PH3:3] → COC(=O)C/N=[CH:1]/[S:2][PH2:3] (addition): broken P3–H4; formed C1–H4, S2–P3; activation energy 247 kJ/mol, ΔE = -47 kJ/mol

COC(=O)CN=[C:1]=[S:2].[PH3:3] → COC(=O)C/N=[C:1](/[SH:2])[PH2:3] (addition): broken P3–H4; formed C1–P3, S2–H4; activation energy 248 kJ/mol, ΔE = -13 kJ/mol

C[O:2][C:1](=O)CN=C=S.[PH3:3] → C[OH:2].O=[C:1](CN=C=S)[PH2:3] (exchange): broken C1–O2, P3–H4; formed C1–P3, O2–H4; activation energy 270 kJ/mol, ΔE = +61 kJ/mol

CO[C:1](CN=C=S)=[O:2].[PH3:3] → CO[CH:1](CN=C=S)[O:2][PH2:3] (addition): broken P3–H4; formed C1–H4, O2–P3; activation energy 276 kJ/mol, ΔE = -14 kJ/mol

C[O:2][C:1](=O)CN=C=S.[PH3:3] → C[O:2][PH2:3].O=[CH:1]CN=C=S (exchange): broken C1–O2, P3–H4; formed C1–H4, O2–P3; activation energy 305 kJ/mol, ΔE = +47 kJ/mol